Lowest calculated barriers found (gas phase, no zero-point energy; reactants and products apart)

{
  "reactant": "NC(=S)C=O.ON[C@H]1C[C@H]1Br",
  "reactions_kcal_mol": [
    {
      "product": "N/C(=C/O)SN(O)[C@H]1C[C@H]1Br",
      "barrier": 35,
      "reaction_energy": 10,
      "error": 1,
      "type": "addition"
    },
    {
      "product": "N/C(=C\\O)S[C@H]1[C@@H](Br)[C@H]1NO",
      "barrier": 80,
      "reaction_energy": 2,
      "error": 1,
      "type": "addition"
    }
  ]
}

{
  "reactant": "BC1=CCO1.CC(C)=NC#N",
  "reactions_kcal_mol": [
    {
      "product": "CC1(C)[BH2-]C2=[O+]CC2N=C=N1",
      "barrier": 20,
      "reaction_energy": 2,
      "error": 1,
      "type": "[4+3] cycloaddition"
    }
  ]
}

{
  "reactant": "C=C=C=C(S)C(=O)OCC",
  "reactions_kcal_mol": [
    {
      "product": "C=C=CC(=S)C(=O)OCC",
      "barrier": 50,
      "reaction_energy": -7,
      "error": 1,
      "type": "[1,3] hydrogen shift"
    },
    {
      "product": "C=C=C[C@]1(S)C(=O)O[C@@H]1C",
      "barrier": 53,
      "reaction_energy": -5,
      "error": 2
    },
    {
      "product": "C=C.C=C=C=C(S)C(=O)O",
      "barrier": 54,
      "reaction_energy": 20,
      "error": 1,
      "type": "loss of ethylene"
    },
    {
      "product": "C=CC1=C(C(=O)OCC)S1",
      "barrier": 60,
      "reaction_energy": 6,
      "error": 2
    }
  ]
}

{
  "reactant": "CC#COC1CCON1C",
  "reactions_kcal_mol": [
    {
      "product": "CC=C=O.CN1C=CCO1",
      "barrier": 25,
      "reaction_energy": -9,
      "error": 1
    },
    {
      "product": "C=NC(CCO)OC#CC",
      "barrier": 59,
      "reaction_energy": -24,
      "error": 1
    },
    {
      "product": "C=C(NC)OC#CC.C=O",
      "barrier": 70,
      "reaction_energy": -2,
      "error": 1,
      "type": "loss of formaldehyde"
    }
  ]
}